Calculated reaction energies (gas phase, electronic energies; relative to separate molecules; ±0.6 kcal/mol)

reaction, reaction energy (kcal/mol)
CO.CS(=O)(=O)C=N>>COC(N)S(C)(=O)=O  -21.9
CO.CS(=O)(=O)C=N>>CS(=O)(O)=CNCO  +19.8
CN=[N+]=[N-].N=Cc1ccc(N)cc1>>CN1N=N[C@H]2C(C=N)=CC=C(N)[C@H]21  +3.8
CN=[N+]=[N-].N=Cc1ccc(N)cc1>>CN1N=N[C@H]2C=C(C=N)C=C[C@]21N  +5.9
CN=[N+]=[N-].N=Cc1ccc(N)cc1>>CN1N=N[C@H]2C=C(N)C=C[C@]21C=N  +8.9
CC(=O)C=N.CN=[N+]=[N-]>>CC(=O)C1NN=NN1C  -13.0
CC(=O)C=N.CN=[N+]=[N-]>>CC(=O)C1N=NN(C)N1  -7.0
CC(=O)C=N.CN=[N+]=[N-]>>CN1N=NOC1(C)C=N  +4.4
CN=[N+]=[N-].N=CC(=O)O>>CN1N=NNC1C(=O)O  -11.5
CN=[N+]=[N-].N=CC(=O)O>>CN1N=NC(C(=O)O)N1  -4.9
CN=[N+]=[N-].N=CC(=O)O>>CNC(N=[N+]=[N-])C(=O)O  -13.7
COO.N=CCF>>COOC(N)CF  -21.8
C=COC.CC#CC=N>>COC1CC(C)=C=CN1  -12.0
C=COC.CC#CC=N>>COCCC(C)=C=C=N  -15.2
C=COC.CC#CC=N>>C=C=C(C=N)C(C)OC  -21.3
C=COC.CC#CC=N>>COC1CNC=C=C1C  -7.8